Computed activation energies (gas phase, electronic energies)

Start: C[BH-](C)/[NH+]=C/CC(N)=O
→ CB(C)NCCC(N)=O: activation energy 26.5 ± 0.6 kcal/mol
→ C[BH-](C)/[NH+]=C/CC(=N)O: activation energy 48.9 ± 0.6 kcal/mol
→ C[BH-](C)[N+]1=CCC1(N)O: activation energy 52.4 ± 0.6 kcal/mol

Start: CC/C(C=C=CO)=N\C
→ CC/C(=C/C#CO)NC: activation energy 42.8 ± 0.7 kcal/mol
→ C=N/C(=C\C=C\O)CC: activation energy 67.7 ± 2.1 kcal/mol

Start: C=C=CC/C=C\C(=C)C
→ C=C1CC(C)=C[C@@H]2C[C@H]12: activation energy 25.9 ± 0.4 kcal/mol